Loss of propene: 12 computed examples (gas phase, no zero-point energy; products apart; closed-shell steps only; from a machine-learned potential)

(reaction energy; kJ/mol)
- CCCOC(C)PC → C=CC.CPC(C)O: 65 ± 2
- C=C(C)C(S)C(=C)N → C=C(N)C=S.C=CC: 73 ± 2
- CC[C@H](O)C[C@@H](C)Cl → C=CC.CCC(O)Cl: 98 ± 2
- CCCO/C(C)=C(/C)CCl → C=CC.CC(=O)C(C)CCl: 13 ± 3
- CCCC(Cl)(CF)N=C=O → C=CC.O=C/N=C(\Cl)CF: 178 ± 3
- CC(C)N(C)/C(F)=C(\N)Cl → C/N=C(\F)C(N)Cl.C=CC: 50 ± 3
- CCC(O)(C=O)C(C)C → C=CC.CC/C(O)=C\O: 154 ± 2
- CCCC(C#N)(CCO)ON → C=CC.N=C=C(CCO)ON: 235 ± 3
- C=C(OC)C(C)C(C)C → C/C=C(\C)OC.C=CC: 102 ± 2
- CC(C)OC(C)(C)O → C=CC.CC(C)(O)O: 68 ± 1
- CC(C)N(C)/C(F)=C(\N)Cl → C=CC.CN/C(F)=C(\N)Cl: 81 ± 3
- CCCC(CN)C(=O)Cl → C=CC.NC/C=C(\O)Cl: 162 ± 3